Computed reactions and their energies (gas phase, no zero-point energy; relative to the pair in contact; products in contact; machine-learned potential, ±0.8 kcal/mol)

FC(F)(F)[O:2][CH:1]1CO1.[O-]N=[O:3] → FC(F)(F)[O-:2].O=N[O:3][CH:1]1CO1 (substitution at carbon): broken C1–O2; formed C1–O3; ΔE = -3.1 kcal/mol

FC(F)(F)O[CH:3]1[CH2:1][O:2]1.[O-]N=[O:4] → FC(F)(F)O[C:3](=[CH2:1])[O-:2].O=N[OH:4] (exchange): broken C1–O2, C3–H5; formed H5–O4; ΔE = -27.6 kcal/mol

FC(F)(F)[O:4][CH:3]1[CH2:1][O:2]1.[O-]N=[O:5] → FC(F)(F)[O-:4].O=N[OH:5].[CH2:1]=[C:3]=[O:2] (loss of ketene): broken C1–O2, C3–O4, C3–H6; formed H6–O5; ΔE = -32.3 kcal/mol